Calculated relative energies of isomers, kcal/mol (electronic energies, gas phase; best shapes found; ±0.5 kcal/mol)

isomer,energy
C[C@H]1C(=O)O[C@H](O)C1=O,0
CCC(=O)OC(=O)C=O,5
C/C=C1\OC(=O)C(O)O1,15
C/C=C(/O)OC(=O)C=O,25
C=C[C@]12O[C@H](O)[C@@]1(O)O2,66

---

isomer,energy
C/C=C1/C=C(F)C(F)C1,0
C/C=C1\C=C(F)C(F)C1,1
C=CC1=C[C@H](F)[C@H](F)C1,2
F[C@H]1[C@H]2CC=C2C[C@H]1F,26
C/C=C1\[C@H]2[C@@H](F)[C@@H](F)[C@@H]12,41